Computed reactions and their energies (electronic energies, gas phase; reactants and products apart; from a machine-learned potential)

**C1=CCC=C1.C=NCC(F)F**

| product | reaction energy (kcal/mol) |
|---|---|
| FC(F)CNCC1C=CC=C1 | -18.0 ± 0.8 |
| FC(F)/C=N\CC1C=CCC1 | -16.1 ± 0.8 |
| CN(CC(F)F)C1C=CC=C1 | -11.2 ± 0.8 |
| FC(F)C/N=C\C1C=CCC1 | -20.4 ± 0.8 |
| C=NCC(F)(F)C1C=CCC1 | -24.6 ± 0.8 |

**CC(CO)OC=O**

| product | reaction energy (kcal/mol) |
|---|---|
| C[C@@H]1CO[C@@H](O)O1 | 5.2 ± 0.3 |
| C=CCO.O=CO | 19.7 ± 0.3 |
| C/C=C/O.O=CO | 14.2 ± 0.3 |
| C/C=C\O.O=CO | 14.0 ± 0.3 |
| CC(O)COC=O | 0.0 ± 0.3 |
| C=C(C)OC=O.O | 13.4 ± 0.3 |
| CCCO.O=C=O | -15.6 ± 0.3 |
| C=O.CCOC=O | 21.3 ± 0.3 |